Calculated barriers for different R in [R]C1CN1 with ammonium (hydrogen transfer between molecules) (gas phase, no zero-point energy; relative to the pair in contact; products in contact; lowest routes found; ±2 kJ/mol)

R = 2-thienyl: [NH4+].c1csc(C2CN2)c1 → N.c1csc(C2C[NH2+]2)c1

| R | barrier (kJ/mol) | reaction energy (kJ/mol) |
|---|---|---|
| ethynyl | 4 | -4 |
| acetoxy | 4 | -3 |
| nitro | 7 | 4 |
| trifluoromethyl | 19 | 11 |
| 2-thienyl | 3 | -9 |